Addition: 15 computed examples (electronic energies, gas phase; relative to separate molecules; closed-shell steps only; from a machine-learned potential)

reaction energy, barrier in kJ/mol
BN/C(C)=N/N.C1=NSN2CC=12 → BN[C@](C)(N=N)[C@@]12C=NSN1C2: -379 ± 4, -24 ± 4
BN(C)OCO.NC1C=C(O)C1 → CN([BH2-][NH2+]C1C=C(O)C1)OCO: -64 ± 4, 9 ± 4
C#CBC=C.O=C1COPO1 → C#CB(C=C)OC1COPO1: -173 ± 3, 36 ± 3
BC#CC(C)S.C=C(N)C(=C)Cl → [BH2-]=C=C([NH2+]C(=C)C(=C)Cl)C(C)S: 61 ± 4, 66 ± 4
C=C(P)C(F)=S.CPC1=C(Br)C1 → C=C(P)[C@H](F)S[C@]1(Br)C/C1=P/C: -120 ± 4, 85 ± 4
CC/C=C\NO.NC1=C(CCl)NO1 → CCC[C@H](NO)[C@]1(CCl)NOC1=N: -162 ± 4, 85 ± 4
C/C(O)=C(\O)P.C=C(N)SC=N → CC(=O)[C@](O)(P)[C@@](C)(N)SC=N: -133 ± 4, 100 ± 4
C=C=C=O.C=NNC=C=O → C=NNC#COCC=C=O: -17 ± 3, 138 ± 3
C=COCC#N.CSC1=NC1C → C=COC=C=N[C@]1(SC)N[C@H]1C: 26 ± 4, 160 ± 4
C#CCNC.OC(O)=CF → CNC=C=CC(O)(O)CF: -141 ± 3, 177 ± 3
OC1OC=C1Br.[NH2+]=C([BH2-]Br)CS → [NH2+]=C([BH2-]Br)CS[C@]1(Br)CO[C@H]1O: -114 ± 4, 209 ± 9
CSC(N)F.N/C=C(\F)P1NO1 → CS[C@H](F)N[C@H](N)[C@@H](F)P1NO1: -47 ± 4, 238 ± 4
C#CC(C)(O)O.CCNSCS → C=C(C(S)SNCC)C(C)(O)O: -169 ± 4, 279 ± 9
C#CCPOC.C=CNC=O → C#CCP(CCNC=O)OC: -127 ± 3, 301 ± 3
ClC1N=CCO1.OC(O)SCBr → OC(O)S[C@H](Br)[C@H]1CO[C@@H](Cl)N1: -77 ± 4, 329 ± 4